Computed reactions and their energies (gas phase, no zero-point energy; relative to the pair in contact; products in contact; closed-shell steps only)

O=C/C=C/c1ccco1.O=[N+]=O

| product | reaction energy (kJ/mol) |
|---|---|
| O=C/C=C/C1=[O+]C=CC1[N+](=O)[O-] | -15 ± 4 |

---

CC/C=C/C=O.[F-]

| product | reaction energy (kJ/mol) |
|---|---|
| CC/C=C/C([O-])F | 24 ± 2 |

---

NCC(F)F.[O-]O

| product | reaction energy (kJ/mol) |
|---|---|
| OO.[NH-]CC(F)F | 7 ± 2 |
| OOCC(F)F.[NH2-] | 137 ± 2 |
| NOCC(F)F.[OH-] | -12 ± 2 |

---

O=C/C=C/c1ccco1.[N-]=[N+]=[N-]

| product | reaction energy (kJ/mol) |
|---|---|
| [N-]=[N+]=NC1C=CO/C1=C/C=C/[O-] | 84 ± 4 |
| C(=C\C1[N-]N=NO1)/c1ccco1 | 119 ± 4 |
| C(=C\C1[N-]O1)/c1ccco1.N#N | 116 ± 4 |

---

Cc1ccc(/C=C/C=O)cc1.[OH-]

| product | reaction energy (kJ/mol) |
|---|---|
| Cc1ccc(C(O)/C=C/[O-])cc1 | -62 ± 2 |
| Cc1c[c-]c(/C=C/C=O)cc1.O | 27 ± 2 |
| CC1=C=C/C(=C/C=C\[O-])C=C1.O | 51 ± 2 |

---

O=C/C=C/c1ccncc1.[OH-]

| product | reaction energy (kJ/mol) |
|---|---|
| O.[O-]C=C=Cc1ccncc1 | -22 ± 3 |

---

C=C[O-].O=C/C=C/C1CC1

| product | reaction energy (kJ/mol) |
|---|---|
| O=CCC(/C=C/[O-])C1CC1 | -53 ± 2 |
| C=COC(/C=C\[O-])C1CC1 | -8 ± 2 |
| C=COC(C=O)/C=C\C[CH2-] | 183 ± 2 |
| C=COCC([CH2-])/C=C/C=O | 173 ± 2 |

---

C#CC/C=C\C=O.C=C[O-]

| product | reaction energy (kJ/mol) |
|---|---|
| C#C/C=C/C=C/[O-].C=CO | -32 ± 2 |
| C=COC/C=C\C=O.[C-]#C | 133 ± 2 |

---

NCCCl.O=N[O-]

| product | reaction energy (kJ/mol) |
|---|---|
| NCCON=O.[Cl-] | -46 ± 2 |
| C=CN.O=NO.[Cl-] | -84 ± 2 |
| NCON=O.[CH2-]Cl | 234 ± 2 |

---

COC(=O)CN.[Cl-]

| product | reaction energy (kJ/mol) |
|---|---|
| CCl.NCC(=O)[O-] | 42 ± 2 |
| COC(N)([O-])CCl | 159 ± 2 |

---

C=CCN.O=P([O-])(O)O

| product | reaction energy (kJ/mol) |
|---|---|
| C=CCNP(=O)([O-])O.O | 26 ± 3 |
| C=C(O)CN.O=[PH]([O-])O | 81 ± 3 |

---

C=C/C=C\C=O.[N-]=[N+]=[N-]

| product | reaction energy (kJ/mol) |
|---|---|
| C=CC(/C=C\[O-])N=[N+]=[N-] | 10 ± 3 |
| C=C[C@H]1N=N[N-][C@H]1C=O | -19 ± 3 |
| C=C/C=C\C1[N-]N=NO1 | 86 ± 3 |